Calculated relative energies of isomers, kcal/mol (gas phase, no zero-point energy; best shapes found; from a machine-learned potential)

C=C(C)C(N)C=C=S < C[C@@]12CC(=S)[C@@H]1[C@H]2N < C=C(C)C([NH3+])C#C[S-]
0.0, 3.4 ± 0.6, 35.7 ± 0.6

FC1=CC=CC1=S < FC1=C=CCC1=S < FC1=C(S)C=C=C1 < FC1=C=CC=C1S < FC1(S)C#CC=C1 < F[SH+][c-]1c#ccc1
0.0, 54.5 ± 2.1, 64.2 ± 2.1, 65.1 ± 2.1, 86.9 ± 2.1, 114.6 ± 2.1

C=CC(C)(S)CC=C=O < CC(=S)C/C=C1\CCO1 < C[C@@]1(S)CC=C2OC[C@@H]21 < CC(=S)CCC1=CCO1
0.0, 10.7 ± 0.6, 15.5 ± 0.6, 16.5 ± 0.6

COC1(O)C=N1 < C=C(N=O)OC < COC1=CN1O
0.0, 19.9 ± 0.5, 58.2 ± 0.5